Easiest reactions found, calculated (gas phase, electronic energies; products apart; machine-learned potential)

Reactions of C/N=C(\C)C(N)N=O
→ CN/C(C)=C(/N)N=O: barrier 44.3 ± 0.6 kcal/mol   reaction energy -9.5 ± 0.6 kcal/mol  ([1,3] hydrogen shift)
→ C=C=NC.N/C=N/O: barrier 49.5 ± 0.6 kcal/mol   reaction energy 14.7 ± 0.6 kcal/mol
→ C=N[C@]1(C)[C@@H](N)N1O: barrier 59.1 ± 0.6 kcal/mol   reaction energy 9.6 ± 0.6 kcal/mol
→ C=N[C@]1(C)[C@H](N)N1O: barrier 59.5 ± 0.6 kcal/mol   reaction energy 8.5 ± 0.6 kcal/mol
→ C/N=C(C)/C(N)=N\O: barrier 66.2 ± 0.6 kcal/mol   reaction energy -19.9 ± 0.6 kcal/mol  ([1,3] hydrogen shift)


Reactions of C=C=CC(C)(N)NCOCC
→ C#CC.CCOC/N=C(/C)N: barrier 45.2 ± 0.8 kcal/mol   reaction energy 7.6 ± 0.8 kcal/mol
→ C#CC.CCOCNC(C)=N: barrier 49.0 ± 0.8 kcal/mol   reaction energy 5.7 ± 0.8 kcal/mol
→ C=C=CC(C)=N.CCOCN: barrier 58.1 ± 0.8 kcal/mol   reaction energy 10.2 ± 0.8 kcal/mol
→ C=C=C/C(C)=N\COCC.N: barrier 59.4 ± 0.8 kcal/mol   reaction energy 8.4 ± 0.8 kcal/mol  (loss of ammonia)
→ C=C=C/C(C)=N/COCC.N: barrier 59.5 ± 0.8 kcal/mol   reaction energy 7.8 ± 0.8 kcal/mol  (loss of ammonia)
→ C=C[C@H]1N(COCC)[C@]1(C)N: barrier 63.4 ± 2.1 kcal/mol   reaction energy 0.0 ± 0.8 kcal/mol